Lowest calculated barriers found (gas phase, no zero-point energy; closed-shell steps only; ±9 kJ/mol)

From NO/C=N/S

| product | reaction energy (kJ/mol) | barrier (kJ/mol) | kind |
|---|---|---|---|
| NOCN=S | 105 | 301 | [1,3] hydrogen shift |